Isomers, calculated energies in kJ/mol (gas phase, no zero-point energy; best shapes found; from a machine-learned potential)

PN1C=C(S)CCC1  0
PN1CCC=C(S)C1  22 ± 2
PN1CCCC(=S)C1  30 ± 2
C=CCC(=S)CNP  78 ± 2
CCCC(=S)CN=P  82 ± 2
P=[N+]1CCCC([S-])C1  132 ± 9
C=CCN(P)CC=S  135 ± 2

CC1=NC1NC=O  0
CC1(NC=O)C=N1  22 ± 2
CC1=NC1OC=N  74 ± 2
CC1(OC=N)C=N1  90 ± 2
CC1=CN1OC=N  305 ± 2